[R]c1ccccc1 with hydrogen cyanide ([4+2] cycloaddition): computed barriers against R (gas phase, no zero-point energy; relative to separate molecules; lowest routes found; machine-learned potential, ±3 kJ/mol)

R = aminomethyl: C#N.NCc1ccccc1 → NCC1=C[C@@H]2C=C[C@H]1N=C2

barrier, reaction energy (kJ/mol)
aminomethyl: 187, 93
methylthio: 188, 88
cyclopropyl: 189, 94
methoxycarbonyl: 189, 97
ethyl: 190, 94
acetoxy: 193, 100